Calculated reactions, lowest barriers found (gas phase, electronic energies; reactants and products apart; machine-learned potential, ±0.6 kcal/mol)

CC(=O)O[SiH2]Cl.CS
→ CS[SiH2]OC(C)=O.Cl: energy change 9.1 kcal/mol; barrier 26.2 kcal/mol
→ CS[SiH](Cl)OC(C)=O.[H][H]: energy change -12.2 kcal/mol; barrier 36.7 kcal/mol
→ CSC(C)(O)O[SiH2]Cl: energy change 1.2 kcal/mol; barrier 40.1 kcal/mol  (addition)
→ CC=O.C[SH+][SiH]([O-])Cl: energy change 27.1 kcal/mol; barrier 57.0 kcal/mol

* * *

CS.Nc1ccc([SiH2]Cl)cc1
→ CS[C@@]1(N)C=C[C@H]([SiH2]Cl)C=C1: energy change 15.1 kcal/mol; barrier 43.6 kcal/mol  (addition)
→ CSC1(N)C=CC([SiH2]Cl)=CC1: energy change 14.5 kcal/mol; barrier 49.7 kcal/mol  (addition)
→ CSC1CC([SiH2]Cl)=CC=C1N: energy change 5.4 kcal/mol; barrier 55.2 kcal/mol  (addition)
→ CS[Si@H](Cl)[C@@H]1C=CC(N)=CC1: energy change -10.5 kcal/mol; barrier 66.8 kcal/mol
→ N[C@@]1(CS)C=C[C@@H]([SiH2]Cl)C=C1: energy change 13.6 kcal/mol; barrier 72.2 kcal/mol  (addition)
→ C.Nc1ccc([SiH](S)Cl)cc1: energy change -31.5 kcal/mol; barrier 78.9 kcal/mol
→ N[C@@H]1C=C[C@](CS)([SiH2]Cl)C=C1: energy change 17.5 kcal/mol; barrier 79.8 kcal/mol  (addition)

* * *

COC[SiH2]Cl.CS
→ COC[SiH](Cl)SC.[H][H]: energy change -11.7 kcal/mol; barrier 44.6 kcal/mol
→ CO.CSC[SiH2]Cl: energy change -11.3 kcal/mol; barrier 60.0 kcal/mol
→ COC[SiH2]CS.Cl: energy change 23.9 kcal/mol; barrier 67.5 kcal/mol
→ COC.SC[SiH2]Cl: energy change -3.5 kcal/mol; barrier 79.5 kcal/mol

* * *

CC(C)[SiH2]Cl.CS
→ CS[SiH](Cl)C(C)C.[H][H]: energy change -12.6 kcal/mol; barrier 43.4 kcal/mol
→ CCC.CS[SiH2]Cl: energy change -16.2 kcal/mol; barrier 54.0 kcal/mol
→ CCC.SC[SiH2]Cl: energy change -1.7 kcal/mol; barrier 74.8 kcal/mol
→ CC(C)[SiH](Cl)CS.[H][H]: energy change 2.2 kcal/mol; barrier 75.0 kcal/mol
→ C.CC(C)[SiH](S)Cl: energy change -30.7 kcal/mol; barrier 79.0 kcal/mol